Calculated reactions, lowest barriers found (gas phase, no zero-point energy; reactants and products apart; closed-shell steps only)

Start: OCCCO.P

| product | reaction energy (kJ/mol) | barrier (kJ/mol) |
|---|---|---|
| OCCCOP.[H][H] | 23 ± 2 | 289 ± 2 |

Start: NCCO.P

| product | reaction energy (kJ/mol) | barrier (kJ/mol) |
|---|---|---|
| OCCNP.[H][H] | 39 ± 1 | 273 ± 1 |
| NCCOP.[H][H] | 29 ± 1 | 287 ± 1 |

Start: CC(=O)CCO.P

| product | reaction energy (kJ/mol) | barrier (kJ/mol) |
|---|---|---|
| CC(O)(P)CCO | -27 ± 2 | 194 ± 2 |
| CC(=O)CCOP.[H][H] | 32 ± 2 | 286 ± 2 |

Start: COCO.P

| product | reaction energy (kJ/mol) | barrier (kJ/mol) |
|---|---|---|
| COCOP.[H][H] | 33 ± 2 | 289 ± 1 |

Start: CCCO.P

| product | reaction energy (kJ/mol) | barrier (kJ/mol) |
|---|---|---|
| CCCO[PH4] | 66 ± 1 | 211 ± 2 |
| CCCOP.[H][H] | 19 ± 1 | 277 ± 1 |

Start: OCC1CC1.P

| product | reaction energy (kJ/mol) | barrier (kJ/mol) |
|---|---|---|
| POCC1CC1.[H][H] | 24 ± 2 | 278 ± 2 |
| OCCCCP | -126 ± 2 | 284 ± 9 |
| CC(CO)CP | -128 ± 2 | 299 ± 9 |
| CCC(P)CO | -127 ± 2 | 342 ± 9 |

Start: CN(C)CO.P

| product | reaction energy (kJ/mol) | barrier (kJ/mol) |
|---|---|---|
| CN(C)CP.O | -30 ± 2 | 203 ± 2 |
| CN(C)COP.[H][H] | 19 ± 2 | 275 ± 2 |
| CNC.OCP | 9 ± 2 | 309 ± 9 |

Start: OCc1cccs1.c1ccncc1

| product | reaction energy (kJ/mol) | barrier (kJ/mol) |
|---|---|---|
| OC[C@@]12SC=C[C@@H]1[C@H]1C=C[C@@H]2N=C1 | 49 ± 4 | 175 ± 4 |
| OC[C@@]12C=C[C@@H](S1)[C@@H]1C=CC=N[C@@H]12 | 72 ± 4 | 188 ± 4 |